Isomers, calculated energies in kJ/mol (gas phase, no zero-point energy; best shapes found; ±1.7 kJ/mol)

| isomer | energy |
|---|---|
| C=C1CCOCC1C(C)=O | 0 |
| C=C[C@@H]1COC[C@H]1C(C)=O | 21 |
| C=CC(=C)C(CO)C(C)=O | 31 |
| C=CC(=C)/C(CO)=C(/C)O | 77 |